Loss of hydrogen chloride, calculated barrier (gas phase, electronic energies; relative to separate molecules; closed-shell steps only; from a machine-learned potential)

barrier in kcal/mol
C=NC1CS1.OC1=CC1Cl>>C=NC1CS1.Cl.O=C1C=C1  16.6 ± 0.7
CC1=CSCC1(O)Cl>>CC1=CSCC1=O.Cl  18.4 ± 0.6
PC1(Cl)CC=NN1>>Cl.Pc1ccn[nH]1  19.2 ± 0.5
CC1=CN(C)SNC1Cl>>CC1=CN(C)SN=C1.Cl  22.8 ± 0.7
CCC(C)/N=C(/C)Cl>>C=C=NC(C)CC.Cl  36.1 ± 0.6
O=C(Cl)/C(=N\O)C1CC[SiH2]1>>Cl.O=C=C(N=O)C1CC[SiH2]1  38.5 ± 0.7
CCC1=C(CCl)OO1>>C=C1OO/C1=C/C.Cl  41.0 ± 0.6
CCC(C)/N=C(/C)Cl>>CC1=NC(C)CC1.Cl  58.0 ± 0.6
CN/C(CCl)=N/C(C)C>>C=C(N=C(C)C)NC.Cl  61.9 ± 2.1
O=C(Cl)SCBr>>Cl.O=C1SC1Br  68.5 ± 0.4
C[C@H](O)C[C@@](C)(N)Cl>>C=C(N)CC(C)O.Cl  76.6 ± 0.6
CCC(Br)C(Cl)Cl>>Cl.Cl[C@H]1CC[C@H]1Br  86.9 ± 0.6
SC1=C(Cl)CCC1>>Cl.S=C1C=CCC1  107.2 ± 2.1